Ring closure (ring of 4): 6 computed examples (gas phase, no zero-point energy; ±0.6 kcal/mol)

barrier, reaction energy in kcal/mol
C=C(N)/C(F)=C/Cl → NC1=C(F)C(Cl)C1: 36.9, 4.5
C=C(C)/N=C/C(C)C → CC1=NC(C(C)C)C1: 37.9, 2.4
C=C(F)/C(N)=C(/C)CS → CC1(CS)CC(F)=C1N: 43.8, 5.1
C/C=C(\O)C(C)=C=S → CC1=C(O)C(C)C1=S: 22.0, -7.2
OC1COC=C1C=C=S → O[C@@H]1CO[C@H]2C(=S)C=C21: 36.6, 21.8
C=C1PCOC1=C=O → O=C1CC2=C1OCP2: 29.9, -2.8